Calculated reaction path (electronic energies, gas phase; ±0.7 kcal/mol)

CC1C/C(=C(/Cl)CCS)O1 → C=C(Cl)[C@H]1C[C@@H](C)O1.C=S

21
reactant, positions in Å
C -0.02 2.12 2.72
C -0.64 1.61 1.45
C -0.61 0.09 1.19
C 0.27 0.48 0.04
C 0.88 -0.15 -0.96
Cl 1.77 0.77 -2.13
C 0.82 -1.63 -1.16
C 0.06 -2.02 -2.42
S -1.69 -1.56 -2.39
O 0.24 1.83 0.30
H -0.66 1.88 3.57
H 0.96 1.65 2.87
H 0.11 3.20 2.67
H -1.61 2.07 1.26
H -1.55 -0.37 0.92
H -0.11 -0.49 1.97
H 0.34 -2.08 -0.29
H 1.83 -2.03 -1.23
H 0.53 -1.60 -3.31
H 0.06 -3.11 -2.54
H -1.49 -0.23 -2.35

21
transition state, 48.3 kcal/mol above the reactant
C -0.12 2.14 2.45
C -0.84 1.51 1.30
C -0.73 -0.01 1.13
C -0.14 0.34 -0.24
C 1.06 -0.27 -0.76
Cl 2.15 0.74 -1.61
C 1.08 -1.63 -0.97
C -0.08 -1.91 -2.57
S -1.59 -1.17 -2.47
O -0.14 1.73 0.04
H -0.64 1.92 3.38
H 0.90 1.76 2.52
H -0.08 3.22 2.33
H -1.86 1.88 1.21
H -1.66 -0.57 1.10
H -0.02 -0.48 1.80
H 0.49 -2.22 -0.28
H 1.98 -2.09 -1.35
H 0.63 -1.54 -3.31
H -0.04 -2.98 -2.41
H -0.89 0.07 -1.09

21
product, 31.8 kcal/mol relative to the reactant
C -0.12 1.89 2.66
C -0.73 1.49 1.35
C -0.79 0.01 0.97
C -0.13 0.47 -0.33
C 1.10 -0.21 -0.83
Cl 1.88 0.64 -2.11
C 1.58 -1.38 -0.40
C -0.56 -2.03 -3.10
S -2.05 -1.43 -3.00
O 0.14 1.77 0.22
H -0.78 1.62 3.48
H 0.84 1.38 2.80
H 0.05 2.97 2.69
H -1.69 1.99 1.20
H -1.76 -0.46 0.89
H -0.13 -0.60 1.59
H 1.08 -1.91 0.40
H 2.46 -1.82 -0.84
H 0.26 -1.47 -3.55
H -0.32 -3.02 -2.73
H -0.84 0.55 -1.16

Changing bonds at start, saddle and product (Å; atoms numbered as listed): C7–C8 1.53, 1.99, 3.50; S9–H21 1.34, 1.98, 2.96; C4–H21 3.05, 1.16, 1.09